Calculated relative energies of isomers, kcal/mol (gas phase, no zero-point energy; best shapes found)

isomer,energy
C=CC(=O)C/C=C/C,0.0
C=C[C@@H]1CC(=O)[C@H]1C,1.8 ± 0.3
C/C=C1\CC=CCO1,2.5 ± 0.3
C=CC(C=C=O)CC,6.6 ± 0.3
C=C[C@@H]1C[C@]1(C)C=O,7.9 ± 0.3
C=C=CC/C(O)=C\C,23.1 ± 0.3

isomer,energy
C[C@@H](Br)[C@@]1(Br)BC=CO1,0.0
CC1BC=COC1(Br)Br,8.0 ± 0.6
C/C(Br)=C(/Br)BCC=O,11.4 ± 0.7
C[C@@H](Br)[C@H](Br)/B=C/C=O,28.7 ± 0.6
B/C=C\O/C(Br)=C(/C)Br,41.2 ± 0.6

isomer,energy
C/N=C(/C=O)CCO,0.0
C/N=C(\C=O)CCO,2.4 ± 0.6
CN1OC=C1CCO,55.7 ± 0.6

isomer,energy
BrCC1C=CC=N1,0.0
BrC1C=CN=CC1,1.1 ± 0.5
BrC1C=CC=NC1,1.8 ± 0.5
BrC1=CC=NCC1,2.3 ± 0.5
Br[C@@H]1C=CN2C[C@H]12,21.8 ± 0.5
C=C/N=C\C=C/Br,24.6 ± 0.5

isomer,energy
CNP1CN=C(C)C1(C)C,0.0
CNP1C(C)=NCC1(C)C,1.4 ± 0.7
CN1CNC2(C)P1C2(C)C,18.7 ± 0.7
C=C(C)P(NC)/C(C)=N/C,23.2 ± 0.7
C/N=P/C(C)(C)/C(C)=N/C,26.1 ± 0.7
C=NC1(C)P(NC)C1(C)C,27.8 ± 0.7
C=NC(=C)C(C)(C)PNC,29.5 ± 0.7
C=NC(C)(/P=N/C)C(C)C,32.2 ± 0.7

isomer,energy
CSCSC(N)=O,0.0
CS(=O)CC(N)=S,22.1 ± 0.5
CS(=O)CC(=N)S,36.8 ± 0.5
CS(=O)/C=C(\N)S,38.5 ± 0.5
CS(=O)/C=C(/N)S,40.7 ± 0.5
C[S+](O)/C=C(\N)[S-],47.8 ± 0.5
[CH2-][S+](O)CC(N)=S,52.8 ± 0.5

isomer,energy
C[Si@@]1(C(N)=O)CN[C@@H](C#N)C1,0.0
C[Si](C)(C/N=C/C#N)C(N)=O,8.1 ± 0.8
C[Si@@]1(C(=N)O)CN[C@@H](C#N)C1,12.0 ± 0.8
C[Si](C=N)(CC=C=N)C(N)=O,31.7 ± 0.8
C[Si@]12C[C@H](C#N)N(C1)[C@@]2(N)O,36.3 ± 0.8

isomer,energy
C=C1C=C=CCO1,0.0
C=C1C=C2CC2O1,7.8 ± 0.3
CC1=CC#CCO1,12.8 ± 0.3

isomer,energy
CC(C)=C(C)C(=O)O,0.0
C[C@@H]1C[C@@]1(C)C(=O)O,5.0 ± 0.3
C=C(C)C(C)=C(O)O,22.7 ± 0.3
CC1=C(O)OC1(C)C,34.2 ± 0.3

isomer,energy
NC(=S)CC=O,0.0
N/C(S)=C\C=O,4.9 ± 0.4
C=C(N)SC=O,12.2 ± 0.4
N=C(S)CC=O,12.2 ± 0.4
N=C1CC(O)S1,13.5 ± 0.4
NC1=CC(O)S1,22.5 ± 0.4